Computed reactions, easiest found (gas phase, no zero-point energy; products apart; from a machine-learned potential)

Start: COC(=S)CC#N

| product | barrier (kJ/mol) | reaction energy (kJ/mol) |
|---|---|---|
| CSC(=O)CC#N | 211 ± 2 | -57 ± 2 |
| CO/C(S)=C\C#N | 231 ± 2 | 49 ± 2 |
| CO.N#CC=C=S | 310 ± 2 | 141 ± 2 |
| COC(=S)C1C=N1 | 324 ± 9 | 163 ± 2 |
| C=O.N#CCC=S | 330 ± 2 | 119 ± 2 |
| C=C=NC(=S)OC | 371 ± 2 | 111 ± 2 |